Loss of chloride, calculated (electronic energies, gas phase; products in contact; closed-shell steps only; ±3 kJ/mol)

(reaction energy; kJ/mol)
C=CSC(C)(Cl)CNN → C=CS/C(C)=C\N[NH3+].[Cl-]: +31
NCC(Cl)PN → NPC1C[NH2+]1.[Cl-]: +184
C[C@H]1C[C@](C)(Cl)CCN1 → CC1=CC[NH2+]C(C)C1.[Cl-]: +29
CCC(/C=C(/C)Cl)=C(/C)N → CC=C=C(CC)C(C)=[NH2+].[Cl-]: +188
C[C@H]1C[C@](C)(Cl)CCN1 → CC1=CC(C)[NH2+]CC1.[Cl-]: +47